[1,2] hydrogen shift, calculated barrier and reaction energy (gas phase, no zero-point energy; closed-shell steps only; machine-learned potential)

(barrier, reaction energy; eV)
CC1(COS)CC1 | CC1(C[OH+][S-])CC1 | 2.11 ± 0.02 | 1.35 ± 0.02
C/C=N/CC#CN | C/C=N/C=C\[C]N | 2.60 ± 0.02 | 0.35 ± 0.02
C[C@@H]1C=C(O)[C@H](F)N=N1 | CC1C=C(O)[C-](F)[NH+]=N1 | 2.93 ± 0.03 | 0.73 ± 0.03
CC1=CC(C)NC=C1 | CC1=C[CH-][NH+]=C(C)C1 | 3.35 ± 0.09 | 0.98 ± 0.02
[SiH3]C1C=CN1 | [SiH3]C1=[NH+][CH-]C1 | 2.04 ± 0.02 | 1.12 ± 0.02
O[C@@H]1C=NS[C@H]1SS | O[C@@H]1[C]NS[C@H]1SS | 3.30 ± 0.02 | 1.56 ± 0.02